Calculated reaction energies (gas phase, no zero-point energy; products apart; closed-shell steps only; ±3 kJ/mol)

Reactant: N#C[C@@]12C[C@@H](C[C@H]1N)C2
Product: C=CCC(N)C(=C)C#N
Reaction energy: 40 kJ/mol

Reactant: N#C[C@@]12C[C@@H](C[C@H]1N)C2
Product: N.N#C[C@@]12C=C[C@@H](C1)C2
Reaction energy: 127 kJ/mol

Reactant: N#C[C@@]12C[C@@H](C[C@H]1N)C2
Product: [C]1NN[C@@H]2C[C@@H]3C[C@]12C3
Reaction energy: 284 kJ/mol

Reactant: N#C[C@@]12C[C@@H](C[C@H]1N)C2
Product: N#C[C@@H]1C[C@@H](CC=N)C1
Reaction energy: 34 kJ/mol

Reactant: N#C[C@@]12C[C@@H](C[C@H]1N)C2
Product: C[C@@H]1C[C@](C#N)(C=N)C1
Reaction energy: 31 kJ/mol

---

Reactant: C[C@H]1CC(=N)[C@](C)(S)[C@@H](C)C1
Product: C[C@H]1C=C(N)[C@](C)(S)[C@@H](C)C1
Reaction energy: 3 kJ/mol

Reactant: C[C@H]1CC(=N)[C@](C)(S)[C@@H](C)C1
Product: C=C(C)C[C@H](C)[C@@](C)(S)C=N
Reaction energy: 101 kJ/mol

Reactant: C[C@H]1CC(=N)[C@](C)(S)[C@@H](C)C1
Product: C=C1N[C@H](C)C[C@H](C)[C@@]1(C)S
Reaction energy: 37 kJ/mol

Reactant: C[C@H]1CC(=N)[C@](C)(S)[C@@H](C)C1
Product: C[C@@H](CC#N)C[C@H](C)[C@@H](C)S
Reaction energy: 21 kJ/mol

---

Reactant: C=CN/C(F)=C(\CC)C[SiH3]
Product: C/C=C(/C[SiH3])[C@]1(F)N[C@@H]1C
Reaction energy: 27 kJ/mol

Reactant: C=CN/C(F)=C(\CC)C[SiH3]
Product: C=CN=C=C(CC)C[SiH3].F
Reaction energy: 84 kJ/mol

Reactant: C=CN/C(F)=C(\CC)C[SiH3]
Product: C/C=N/C(F)=C(\CC)C[SiH3]
Reaction energy: -38 kJ/mol

Reactant: C=CN/C(F)=C(\CC)C[SiH3]
Product: C.C=C/N=C(\F)C(=C)C[SiH3]
Reaction energy: 30 kJ/mol

Reactant: C=CN/C(F)=C(\CC)C[SiH3]
Product: C#C.CCC(C[SiH3])C(=N)F
Reaction energy: 115 kJ/mol

Reactant: C=CN/C(F)=C(\CC)C[SiH3]
Product: CC/C(=C/[SiH3])[C@]1(F)N[C@@H]1C
Reaction energy: 25 kJ/mol